Lowest calculated barriers found (gas phase, no zero-point energy; relative to the pair in contact; products in contact)

From C=C[O-].N#CCc1ccccc1
* C=CO.N#C[CH-]c1ccccc1, barrier 0.26 ± 0.04 eV; reaction energy -0.02 ± 0.04 eV  (hydrogen transfer between molecules)

* * *

From C=C[O-].N#Cc1ccc(C(F)(F)F)cc1
* N#CC1=CC(CC=O)C(C(F)(F)F)=C[CH-]1, barrier 0.41 ± 0.05 eV; reaction energy -0.14 ± 0.05 eV  (addition)

* * *

From C=C[O-].N#CC1CO1
* C=COCC([O-])C#N, barrier 0.57 ± 0.02 eV; reaction energy -0.69 ± 0.02 eV
* C=C([O-])C#N.C=CO, barrier 1.82 ± 0.02 eV; reaction energy -1.39 ± 0.02 eV
* C=CO.N#C/C=C\[O-], barrier 1.96 ± 0.09 eV; reaction energy -1.78 ± 0.02 eV
* C=COCO[CH-]C#N, barrier 2.36 ± 0.09 eV; reaction energy +0.31 ± 0.02 eV
* [O-]C1CN=C=COC1, barrier 3.02 ± 0.03 eV; reaction energy +1.23 ± 0.03 eV

* * *

From CC(=O)[O-].N#CCCl
* CC(=O)O.N#C[CH-]Cl, barrier 0.29 ± 0.02 eV; reaction energy +0.27 ± 0.02 eV  (hydrogen transfer between molecules)
* CC(=O)OCC#N.[Cl-], barrier 0.61 ± 0.03 eV; reaction energy -0.69 ± 0.02 eV  (substitution at carbon)
* C[C@@]([O-])(O)[C@@H](Cl)C#N, barrier 1.16 ± 0.02 eV; reaction energy +0.65 ± 0.02 eV  (addition)
* CC(=O)OCCl.[C-]#N, barrier 2.24 ± 0.02 eV; reaction energy +0.88 ± 0.02 eV  (substitution at carbon)
* CC(=O)CCl.N#C[O-], barrier 2.97 ± 0.02 eV; reaction energy -0.21 ± 0.02 eV